[R]C=C[N+](=O)[O-] with diazomethane ([3+2] cycloaddition): calculated barriers against R (gas phase, electronic energies; relative to separate molecules; lowest routes found; ±0.8 kcal/mol)

R = dimethylphosphino: C=[N+]=[N-].CP(C)/C=C/[N+](=O)[O-] → CP(C)[C@@H]1N=NC[C@H]1[N+](=O)[O-]

R,barrier / kcal/mol,reaction energy / kcal/mol
H,10.1,-37.7
oxiranyl,11.5,-37.7
cyanomethyl,11.0,-38.2
aminomethyl,11.3,-40.2
dimethylphosphino,9.7,-36.9